Computed reactions and their energies (electronic energies, gas phase; products apart; machine-learned potential, ±0.6 kcal/mol)

C=NC(=C)/N=[C:1]1/[CH2:2][O:3]1 → C=NC(=C)[N+]#[C-:1].[CH2:2]=[O:3] (retro-[2+1] cycloaddition): broken C1-C2, C1-O3; energy change 5.9 kcal/mol

C=NC(/N=[C:2]1/CO1)=[CH2:1] → C=NC1=N[C:2]2(CO2)[CH2:1]1 (ring closure (ring of 4)): formed C1-C2; energy change -1.4 kcal/mol